Loss of chloride, calculated reaction energy (electronic energies, gas phase; products in contact; closed-shell steps only; from a machine-learned potential)

(reaction energy; kJ/mol)
C=C([O-])Cc1ccc(Cl)cc1 → C#C/C=C\C1=COC(=C)C1.[Cl-]: 161 ± 3
C=C([O-])CCl → C=CC=O.[Cl-]: -77 ± 1
CCN(CC)CC(O)Cl → CC[NH+](CC)C[C]O.[Cl-]: 213 ± 3
C=C([O-])CCl → C=C1CO1.[Cl-]: 46 ± 1
CCCC1(Cl)CN1 → CCCC1=C[NH2+]1.[Cl-]: 174 ± 2
C/C([O-])=C\Cl → CC=C=O.[Cl-]: -79 ± 2
C=C([O-])CCCl → C=CC(=C)O.[Cl-]: -96 ± 2
C/C([O-])=C/Cl → CC=C=O.[Cl-]: -75 ± 2
C=C([O-])CCl → O=C1CC1.[Cl-]: -4 ± 1
C=C([O-])CCCl → CC1CC1=O.[Cl-]: 0 ± 2
C=C([O-])CCCl → C=C1CCO1.[Cl-]: -9 ± 2